Computed activation energies (gas phase, no zero-point energy; relative to separate molecules; closed-shell steps only; ±0.6 kcal/mol)

**C#CCNC.N=C1OOC12OS2=O**
→ CNCC1=CC(=N)C2(OO1)OS2=O: activation energy 51 kcal/mol

**C/C(CN)=C(\C)CCN**
→ C=C/C(C)=C(/C)CN.N: activation energy 72 kcal/mol

**CC1BOSC1.NC1=NCCC1**
→ C[C@H]1CSOB1[C@@H]1CN=C(N)C1.[H][H]: activation energy 48 kcal/mol

**NC[C@H]1CCN[C@@H]1O**
→ NCCC(C=O)CN: activation energy 37 kcal/mol
→ NCC1C=NCC1.O: activation energy 49 kcal/mol
→ NCC1=CNCC1.O: activation energy 53 kcal/mol
→ [NH3+]C[C-]1CCNC1O: activation energy 68 kcal/mol
→ NC[C-]1CC[NH2+]C1O: activation energy 78 kcal/mol
→ NC[C@H]1[CH-]C[NH2+][C@@H]1O: activation energy 79 kcal/mol
→ NCCCCNC=O: activation energy 88 kcal/mol

**O=C(O)C1(F)NC1=O**
→ O=C=NC(F)=C(O)O: activation energy 28 kcal/mol
→ N=C(F)C(=O)O.[C-]#[O+]: activation energy 31 kcal/mol
→ O=c1[nH]c(F)c(O)o1: activation energy 34 kcal/mol
→ O=C1O[C@]2(O)N[C@]12F: activation energy 49 kcal/mol

**C[C@H]1N[C@@]1(CN)OCC(=O)O**
→ CC1N=C1CN.O=C(O)CO: activation energy 64 kcal/mol
→ C=CC(N)(CN)OCC(=O)O: activation energy 66 kcal/mol
→ C[C@H]1N2C(=O)CO[C@@]12CN.O: activation energy 70 kcal/mol
→ CO[C@]1(CNC(=O)O)N[C@@H]1C: activation energy 81 kcal/mol

**C=C[C@H]1C(C)=CC[C@@H]1C**
→ C[C@H]1C=C[C@@]2(C)[C@@H]1[C@H]2C: activation energy 49 kcal/mol
→ C#C.CC1=CC(C)CC1: activation energy 74 kcal/mol
→ C[C@H]1[C@@H]2C=C[C@H]1C[C@@H]2C: activation energy 113 kcal/mol

**CC(C)/C(Cl)=N/CN**
→ CC(C)=C=NCN.Cl: activation energy 38 kcal/mol
→ CC(C)C1=NCN1.Cl: activation energy 48 kcal/mol
→ C=NC(Cl)=C(C)C.N: activation energy 60 kcal/mol
→ C=N.CC(C)C(=N)Cl: activation energy 63 kcal/mol
→ CC(C)=C(Cl)NCN: activation energy 73 kcal/mol